Isomers by computed energy, kcal/mol (electronic energies, gas phase; best shapes found; machine-learned potential, ±0.6 kcal/mol)

| isomer | energy |
|---|---|
| CC/C(C)=C1/CN(P)C1=O | 0 |
| CCC1(C)C(=C=O)CN1P | 29 |
| CC/C(C)=[N+](\P)CC#C[O-] | 59 |

| isomer | energy |
|---|---|
| C[C@]12CC[C@H](C1)N[SiH2]2 | 0 |
| CCC1(C)C=CN[SiH2]1 | 8 |
| CC1CC=N[SiH2]CC1 | 8 |
| CCC1(C)CC=N[SiH2]1 | 11 |
| C=CN[SiH2]/C(C)=C/C | 20 |
| C=CN[SiH2]C(=C)CC | 22 |
| C=C=N[SiH2]C(C)CC | 24 |
| CCC1(C)CC=[NH+][SiH-]1 | 38 |

| isomer | energy |
|---|---|
| CCc1ccon1 | 0 |
| C#C/C(CC)=N/O | 45 |
| C#CC(CC)N=O | 64 |

| isomer | energy |
|---|---|
| O=C(S)NOCS | 0 |
| OC(=S)NOCS | 1 |
| O/C(S)=N/OCS | 5 |
| OC1(S)NOCS1 | 9 |

| isomer | energy |
|---|---|
| C=NB(CN)OC(O)F | 0 |
| CN1OC(F)OB1CN | 18 |
| CN1OC(F)=[O+][BH-]1CN | 58 |

| isomer | energy |
|---|---|
| CC1=N[C@H](C)O[C@H]1C | 0 |
| CC1=NCCCC1O | 3 |
| CC1=NCCOC1C | 10 |
| C=C/N=C(/C)C(C)O | 22 |
| C[C@H](O)[C@]1(C)CC=N1 | 24 |
| C/C=C(C)\N=C/CO | 24 |

| isomer | energy |
|---|---|
| NC1(Cl)C=CCC1=O | 0 |
| N=C1C=CCC1(O)Cl | 3 |
| NC1=CC=CC1(O)Cl | 10 |
| C/C=C\C(=N)C(=O)Cl | 10 |
| C=CCC(O)(Cl)C#N | 16 |

| isomer | energy |
|---|---|
| CC(=N)[C@H]1CC[Si@](C)(N)[C@H]1O | 0 |
| C[Si@]1(N)CC[C@@H]2[C@@H](N)CO[C@@H]21 | 3 |
| C=C(N)[C@H]1CC[Si@](C)(N)[C@H]1O | 5 |
| C=C(N)C(=C)C(O)[Si](C)(C)N | 16 |
| C=C(N)CCC[Si](C)(N)C=O | 18 |
| [CH-]=C([NH3+])[C@H]1CC[Si@](C)(N)[C@H]1O | 75 |

| isomer | energy |
|---|---|
| CC1(Cl)COC(=N)C1 | 0 |
| CC1(Cl)CCOC1=N | 0 |
| CC(C#N)(CO)CCl | 6 |
| CC1(CCl)COC1=N | 17 |
| CC(CCl)COC#N | 21 |

| isomer | energy |
|---|---|
| CNC(C#N)(/C=[PH+]/[O-])C(C)=S | 0 |
| CN[C@](C#N)(C(C)=S)[C@@H]1OP1 | 6 |
| CN[C@@]1(C(C)=S)[C]NP2O[C@H]21 | 27 |